[1,3] hydrogen shift, calculated reaction energy (gas phase, electronic energies; closed-shell steps only; ±0.6 kcal/mol)

reaction energy in kcal/mol
CC(=O)CC(=O)C[SiH3] | CC(=O)/C=C(/O)C[SiH3] | 5.7
NC1=NCCC1CO | NC1=C(CO)CCN1 | 13.0
N#CCC(=O)CCl | N#CC/C(O)=C\Cl | 10.0
CS(=O)(=O)CC(=O)CC=O | C=S(=O)(O)CC(=O)CC=O | 46.2
CN(C)CC(=O)CN[N+](=O)[O-] | CN(C)CC(=O)C/N=[N+](\[O-])O | 11.1
CC(C)CC(=O)CC(=O)OO | CC(C)/C=C(/O)CC(=O)OO | 9.9
CC(=C=C(N)S)C(C)N | CC(=C=C([NH3+])[S-])C(C)N | 18.1
NC#C[C@@]1(ON)SNN[C@@H]1N | NC#C[C@@]1(ON)SN[N-][C@@H]1[NH3+] | 50.1
N#CCC(=O)CC(F)(F)F | N#CC/C(O)=C\C(F)(F)F | 10.6
CC(=O)OCC(=O)CC(C)(C)C | CC(=O)O/C=C(/O)CC(C)(C)C | 11.9
CC(C=N)CCCCl | C/C(=C/N)CCCCl | 0.8
CC1=C=CNC(=N)C1 | CC1=C=CN=C(N)C1 | 2.0
CC1(/N=C/O)CO1 | CC1(NC=O)CO1 | -8.3
O=C(CBr)COC(F)(F)F | O/C(=C/OC(F)(F)F)CBr | 9.3
CC(=O)NCC(=O)CN(C)C | CC(=O)NC/C(O)=C\N(C)C | 8.0